Lowest calculated barriers found (gas phase, no zero-point energy; products in contact; from a machine-learned potential)

C#CC[CH-]C#N
- [CH-]=C1CC1C#N: barrier 22.9 ± 0.4 kcal/mol   energy change 21.1 ± 0.4 kcal/mol  (ring closure (ring of 3))
- C=CC#N.[C-]#C: barrier 24.2 ± 0.4 kcal/mol   energy change 16.9 ± 0.4 kcal/mol  (dissociation)
- N#CC1C=[C-]C1: barrier 40.0 ± 0.5 kcal/mol   energy change 12.7 ± 0.4 kcal/mol  (ring closure (ring of 4))
- [CH-]=C=CCC#N: barrier 47.6 ± 0.4 kcal/mol   energy change 0.1 ± 0.4 kcal/mol  ([1,2] hydrogen shift)


N#C[CH-]F
- FC1[C-]=N1: barrier 50.5 ± 0.3 kcal/mol   energy change 25.0 ± 0.3 kcal/mol  (ring closure (ring of 3))
- C#C[N-]F: barrier 67.6 ± 2.0 kcal/mol   energy change 53.4 ± 0.3 kcal/mol  ([1,3] shift of a group)
- FC1=C[N-]1: barrier 79.8 ± 2.0 kcal/mol   energy change 51.8 ± 0.3 kcal/mol
- [NH-]C#CF: barrier 92.8 ± 0.7 kcal/mol   energy change 33.2 ± 0.3 kcal/mol


N#C[CH-]CCO
- N#CCCC[O-]: barrier 6.9 ± 0.5 kcal/mol   energy change -0.9 ± 0.4 kcal/mol  ([1,4] hydrogen shift)
- [NH-]C1=CCCO1: barrier 40.2 ± 0.4 kcal/mol   energy change 10.8 ± 0.5 kcal/mol
- N#CCC[CH-]O: barrier 55.8 ± 0.4 kcal/mol   energy change 32.2 ± 0.4 kcal/mol  ([1,3] hydrogen shift)
- N#CC[CH-]CO: barrier 62.3 ± 0.5 kcal/mol   energy change 21.0 ± 0.5 kcal/mol  ([1,2] hydrogen shift)
- C=C[CH-]C#N.O: barrier 71.3 ± 0.5 kcal/mol   energy change -8.2 ± 0.4 kcal/mol  (loss of water)